Calculated reaction energies (gas phase, electronic energies; products apart; closed-shell steps only; ±0.4 kcal/mol)

reactant: CC1=C(C)CC(O)CC1
product: C=C(C)C(C)CCC=O
reaction energy: 14.1 kcal/mol

reactant: CC1=C(C)CC(O)CC1
product: C=C(C)C(=C)C.C=CO
reaction energy: 41.2 kcal/mol

reactant: CC1=C(C)CC(O)CC1
product: C[C@H]1C[C@H]2CC[C@]1(C)O2
reaction energy: -3.3 kcal/mol

reactant: CC1=C(C)CC(O)CC1
product: C[C@H]1CC[C@H]2C[C@]1(C)O2
reaction energy: 11.6 kcal/mol

reactant: CC1=C(C)CC(O)CC1
product: CC(C)=C(C)CCC=O
reaction energy: 13.4 kcal/mol

reactant: CC1=C(C)CC(O)CC1
product: CC/C(C)=C(/C)CC=O
reaction energy: 13.7 kcal/mol